Isomers by computed energy, kJ/mol (gas phase, no zero-point energy; best shapes found; from a machine-learned potential, ±3 kJ/mol)

isomer,energy
C[C@@H]1[C@H](C#N)CC[C@@]1(C)O,0
C=C1C(=N)OC(C)(C)C1C,35
C=C(C#N)C(C)C(C)(C)O,65
C=C1C(=N)CC1C(C)(C)O,154

isomer,energy
C=C1C[C@@H](N)[C@H](C)[C@H]1O,0
C=C1[C@@H](N)C[C@H](C)[C@H]1O,9
C=C(C)C(O)/C(C)=C/N,50
C=C(C)[C@@H]1O[C@]1(C)CN,103

isomer,energy
C=NCCC(C)(O)OC,0
COC1(C)CCN(C)O1,115
C=C(CCN(C)O)OC,171
CO/C(C)=C\CN(C)O,189

isomer,energy
C=C1CCC[C@@](C)(S)[C@H]1C,0
C/C=C(\C)CCCC(C)=S,71
C=C(CC)CCCC(C)=S,77

isomer,energy
CCCCC(=O)Cl,0
ClC1CCCCO1,25
O=CCCCCCl,49
ClCC1CCCO1,51
C=CCCC(O)Cl,77
OCCC/C=C/Cl,103

isomer,energy
O=C(F)OC(=P)NC=S,0
O=C(F)O/C(P)=N/C=S,21
O=C(F)O/C(P)=N\C=S,24
O=C(F)OC1SN=C1P,73
O=C(F)O[C@@]1(P)[C@H]2SN21,184